Computed reactions, easiest found (gas phase, electronic energies; reactants and products apart; closed-shell steps only)

CCC(C)ON(C)CC
* C/C=N/C.CCC(C)O, activation energy 246 ± 3 kJ/mol, energy change -80 ± 3 kJ/mol
* C=NCC.CCC(C)O, activation energy 246 ± 3 kJ/mol, energy change -63 ± 3 kJ/mol
* C=CCC.CCN(C)O, activation energy 281 ± 3 kJ/mol, energy change +87 ± 3 kJ/mol
* CCC(C)OCN(C)C, activation energy 375 ± 3 kJ/mol, energy change -96 ± 3 kJ/mol

---

C=C/C=C/OC.N/C=C/O
* C=CC[C@H](OC)[C@H](N)C=O, activation energy 116 ± 3 kJ/mol, energy change -113 ± 3 kJ/mol  (addition)
* C=C[C@H](COC)[C@@H](N)C=O, activation energy 128 ± 3 kJ/mol, energy change -103 ± 3 kJ/mol  (addition)

---

Nc1ccccc1.O/C=C\S
* N[C@@]12C=C[C@@H](C=C1)[C@H](S)[C@@H]2O, activation energy 160 ± 3 kJ/mol, energy change +35 ± 3 kJ/mol  ([4+2] cycloaddition)
* NC1=CC=C[C@H]([C@H](S)C=O)C1, activation energy 174 ± 3 kJ/mol, energy change +18 ± 3 kJ/mol  (addition)
* NC1=C[C@H]([C@H](S)C=O)CC=C1, activation energy 177 ± 3 kJ/mol, energy change +17 ± 3 kJ/mol  (addition)
* N[C@]1([C@H](S)C=O)C=CC=CC1, activation energy 178 ± 3 kJ/mol, energy change +40 ± 3 kJ/mol  (addition)
* N=C1C=CC=C[C@H]1[C@H](S)CO, activation energy 207 ± 3 kJ/mol, energy change +33 ± 3 kJ/mol  (addition)

---

FB(F)F.O/C=C\B(O)O
* OB(O)[C@H](B(F)F)[C@@H](O)F, activation energy 103 ± 3 kJ/mol, energy change +71 ± 3 kJ/mol
* F.O/C=C(\B(O)O)B(F)F, activation energy 168 ± 3 kJ/mol, energy change +113 ± 3 kJ/mol
* OB(F)F.OB(O)/C=C\F, activation energy 214 ± 3 kJ/mol, energy change +88 ± 3 kJ/mol
* OB(O)[C@H](F)[C@@H](O)B(F)F, activation energy 229 ± 3 kJ/mol, energy change +141 ± 3 kJ/mol
* O=CCB(O)[OH+][B-](F)(F)F, activation energy 233 ± 3 kJ/mol, energy change -56 ± 3 kJ/mol  (addition)

---

NN.O/C=C\[SiH3]
* NN[SiH2]/C=C\O.[H][H], activation energy 178 ± 2 kJ/mol, energy change -49 ± 2 kJ/mol
* NNC(O)C[SiH3], activation energy 184 ± 2 kJ/mol, energy change -95 ± 2 kJ/mol  (addition)
* NN/C=C\[SiH3].O, activation energy 188 ± 2 kJ/mol, energy change -35 ± 2 kJ/mol
* NNC([SiH3])CO, activation energy 262 ± 2 kJ/mol, energy change -46 ± 2 kJ/mol  (addition)

---

CN1C=NC(N)=CC1
* C=C/C(N)=N\C=N\C, activation energy 133 ± 2 kJ/mol, energy change +49 ± 2 kJ/mol  (ring opening)
* CN1C=[NH+]C([NH-])=CC1, activation energy 217 ± 2 kJ/mol, energy change +134 ± 2 kJ/mol  ([1,3] hydrogen shift)
* CN1C=CC(N)=NC1, activation energy 226 ± 3 kJ/mol, energy change -7 ± 2 kJ/mol  ([1,5] hydrogen shift)
* CC1CN=CN=C1N, activation energy 271 ± 2 kJ/mol, energy change -52 ± 2 kJ/mol  ([1,5] shift of a group)
* NC1=NC2CN2CC1, activation energy 302 ± 2 kJ/mol, energy change +52 ± 2 kJ/mol
* CN1[C@H]2CC(N)=N[C@H]21, activation energy 321 ± 2 kJ/mol, energy change +54 ± 2 kJ/mol

---

CC(C)=NCOCl
* C=NC(C)(C)OCl, activation energy 208 ± 2 kJ/mol, energy change -4 ± 2 kJ/mol  ([1,3] shift of a group)
* C=NC(=C)C.OCl, activation energy 233 ± 2 kJ/mol, energy change +88 ± 2 kJ/mol
* C=C(C)/N=C\OCl.[H][H], activation energy 289 ± 2 kJ/mol, energy change +136 ± 2 kJ/mol  (loss of hydrogen)

---

CC/N=C/CCCCNC
* C=N.CCCC/C=N/CC, activation energy 369 ± 9 kJ/mol, energy change +60 ± 3 kJ/mol

---

C=CO.N#CC/C=C/O
* N#CCCC(O)CC=O, activation energy 119 ± 3 kJ/mol, energy change -147 ± 3 kJ/mol  (addition)
* N#CCC(C=O)CCO, activation energy 151 ± 3 kJ/mol, energy change -118 ± 3 kJ/mol  (addition)

---

CN1ONC1=S.NCC(N)S
* CN1ON[C@]1(S)S[C@H](N)CN, activation energy 138 ± 3 kJ/mol, energy change -3 ± 3 kJ/mol  (addition)

---

F.O/C=C\C1CO1
* O/C=C\C(F)CO, activation energy 138 ± 2 kJ/mol, energy change -95 ± 2 kJ/mol
* O[C@H](F)C[C@@H]1CO1, activation energy 183 ± 2 kJ/mol, energy change -73 ± 2 kJ/mol  (addition)
* OC[C@H](F)[C@@H]1CO1, activation energy 247 ± 2 kJ/mol, energy change -24 ± 2 kJ/mol  (addition)

---

C[C@H]1O[C@]1(Cl)[C@H](C)F
* C[C@H](F)C(=O)[C@H](C)Cl, activation energy 204 ± 2 kJ/mol, energy change -80 ± 2 kJ/mol
* C=C[C@@](O)(Cl)[C@H](C)F, activation energy 239 ± 2 kJ/mol, energy change -41 ± 2 kJ/mol
* C/C(F)=C1\OC1C.Cl, activation energy 247 ± 2 kJ/mol, energy change +130 ± 2 kJ/mol  (loss of hydrogen chloride)
* C=C[C@@]1(Cl)O[C@@H]1C.F, activation energy 264 ± 2 kJ/mol, energy change +67 ± 2 kJ/mol  (loss of hydrogen fluoride)
* CC(=O)[C@H](Cl)[C@H](C)F, activation energy 265 ± 9 kJ/mol, energy change -90 ± 2 kJ/mol
* C/C(F)=C(/Cl)C(C)O, activation energy 296 ± 2 kJ/mol, energy change -29 ± 2 kJ/mol